Isomers by computed energy, kJ/mol (gas phase, electronic energies; best shapes found)

C=CC[C@@H]1O[C@@H](C)C[C@H]1O < C=CC[C@@H](O)[C@@H]1CCCO1 < C=CC[C@@H](O)[C@@H](O)CC=C
0, 5 ± 2, 42 ± 2

NB1CCCCC1F < CB1NCCCC1F < C[C@@H]1CB(N)[C@@H](F)C1 < CB1N[C@@H](C)C[C@H]1F < C=CCC(F)B(C)N
0, 26 ± 2, 30 ± 2, 31 ± 2, 76 ± 2

C=C1C=CC(SN)=C1 < CC1=C=C(SN)C=C1 ≈ CC1=C=CC=C1SN < CC1=CC2[NH2+]SC2=[C-]1
0, 269 ± 9, 269 ± 9, 401 ± 9

CS(=O)(=O)CC(O)CO < CS1(=O)(O)CC(O)CO1 < CS(=O)(O)=CC(O)CO < CS1(=O)(O)CC(CO)O1 < C=S(=O)(O)CC(O)CO
0, 173 ± 3, 176 ± 3, 187 ± 3, 188 ± 3

O=C=C=C1CCCO1 < C=CCC(O)=C=C=O < O=C=C=CCCC=O < O=CC#CCCC=O < O=C=C=C=CCCO
0, 38 ± 1, 52 ± 1, 56 ± 1, 116 ± 1

CC1=CC(=O)C(N)CC1 < C=C1C=C(O)C(N)CC1 < CC1=CCC(N)C(O)=C1 < CC1C=C([O-])C(=[NH2+])CC1 < C[C@@H]1CC[C@H]2N[C@@H]1C2=O < C/C(C=C=O)=C/CCN < CC1=C=C(O)C(N)CC1 < C/C(=C/[C]O)CCC=N
0, 39 ± 3, 40 ± 3, 88 ± 3, 92 ± 3, 129 ± 3, 217 ± 3, 306 ± 3